Calculated start, saddle point and product (gas phase, electronic energies; ±0.5 kcal/mol)

C/N=C1\OCC1C → C=CC.CN=C=O (retro-[2+2] cycloaddition)

16
reactant, positions in Å
C 0.70 2.08 -1.62
N 1.00 1.16 -0.53
C 0.05 0.52 -0.03
O -1.31 0.53 -0.34
C -1.56 -0.50 0.67
C -0.07 -0.52 1.05
C 0.70 -1.81 0.81
H 1.21 3.02 -1.44
H -0.37 2.28 -1.74
H 1.08 1.67 -2.55
H -1.94 -1.40 0.20
H -2.25 -0.13 1.42
H 0.13 -0.11 2.04
H 0.44 -2.56 1.55
H 0.47 -2.21 -0.18
H 1.77 -1.61 0.86

16
transition state, 55.1 kcal/mol above the reactant
C 0.55 2.37 -1.22
N 0.62 1.39 -0.14
C -0.10 0.36 -0.31
O -0.94 -0.05 -1.17
C -1.40 -0.58 0.83
C -0.01 -0.72 1.01
C 0.67 -2.02 0.64
H 1.17 3.22 -0.96
H -0.48 2.71 -1.37
H 0.90 1.95 -2.16
H -2.00 -1.33 0.35
H -1.91 0.27 1.26
H 0.45 -0.13 1.79
H 0.57 -2.75 1.44
H 0.22 -2.43 -0.26
H 1.72 -1.85 0.45

16
product, -6.3 kcal/mol relative to the reactant
C 0.47 1.80 -1.51
N 0.34 0.46 -2.04
C -0.49 -0.40 -1.94
O -1.22 -1.32 -1.92
C -1.24 0.00 1.38
C 0.01 -0.34 1.69
C 0.75 -1.47 1.05
H 0.92 1.77 -0.52
H -0.50 2.29 -1.45
H 1.12 2.38 -2.16
H -1.80 -0.54 0.63
H -1.73 0.84 1.87
H 0.54 0.22 2.45
H 1.07 -2.19 1.80
H 0.14 -1.99 0.32
H 1.65 -1.11 0.54

Changing bonds at start, saddle and product (Å; atoms numbered as listed): C3-C6 1.51, 1.71, 3.66; O4-C5 1.46, 2.12, 3.56